Loss of hydrogen fluoride, calculated reaction energy (electronic energies, gas phase; products apart; closed-shell steps only)

reaction energy in eV
C=C(F)C(C)(C)C[SiH3] | C#CC(C)(C)C[SiH3].F | +1.20 ± 0.02
CC1(C)CC(CF)S1 | C=C1CC(C)(C)S1.F | +0.45 ± 0.02
CC1C[SiH2]C(F)(F)N1 | CC1C[SiH2]C(F)=N1.F | +0.44 ± 0.02
C=NC(F)CC | C#[N+][CH-]CC.F | +1.97 ± 0.02
OCC(F)(/C=C/F)CF | F.OCC(/C=C/F)=C/F | +0.48 ± 0.03
O[C@H]1CC[C@@]1(F)Cl | F.OC1=C(Cl)CC1 | +0.66 ± 0.02
FC/N=C1/C=CC[SiH2]1 | C=NC1=[SiH]CC=C1.F | +1.57 ± 0.02
O=C1OCC1F | F.O=C1C=CO1 | +0.94 ± 0.02
C=C(C)OF | C=C1CO1.F | -1.71 ± 0.02
C=C=CC(C)(F)Cl | C=C=CC(=C)Cl.F | +0.62 ± 0.02
CCNCC(C)(F)CC | C/C=C(/C)CNCC.F | +0.77 ± 0.03
CCNCC(C)(F)CC | CCN/C=C(\C)CC.F | +0.61 ± 0.03
CC1(F)CCCC=N1 | CC1=CCCC=N1.F | +0.67 ± 0.03
N[C@H]1OC[C@H](O)[C@]1(F)NS | F.N[C@H]1OC[C@H](O)/C1=N/S | +0.62 ± 0.03
C=C1[C@H](C#N)CCC[C@@]1(O)F | C=C1C(=O)CCCC1C#N.F | +0.48 ± 0.03
CB1OCC=C(F)C1C | CB1OCC=C=C1C.F | +2.14 ± 0.03
CSN1COCC1(C)F | CSN1COC=C1C.F | +0.85 ± 0.03
C=C(F)C(CC)CCF | C#CC(CC)CCF.F | +1.21 ± 0.03
NC(=O)[C@H]1CC=C=C[C@@H]1F | F.NC(=O)C1C=C=C=CC1 | +1.62 ± 0.03